Reactions found by calculation (electronic energies, gas phase; reactants and products apart)

reactant: O=C[C:1]#[C:2]C=[C:3]=C[OH:4]
product: O=C/[CH:1]=[C:2]1C=[C:3]\1C=[O:4]
bonds: broken O4–H5; formed C1–H5, C2–C3
barrier: 175 ± 2 kJ/mol
reaction energy: -26 ± 1 kJ/mol

reactant: OC=[C:2]=CC#CC=[O:1]
product: O/C=[C:2]1\C=C=C=C[O:1]1
bonds: formed O1–C2
barrier: 200 ± 2 kJ/mol
reaction energy: 141 ± 1 kJ/mol

reactant: O=[CH:1]C#CC=[C:2]=CO
product: O=[C:1]=C=C=C/[CH:2]=C/O
bonds: broken C1–H3; formed C2–H3
barrier: 224 ± 1 kJ/mol
reaction energy: -65 ± 1 kJ/mol

reactant: O=C[C:1]#CC=C=[CH:2]O
product: O=C[CH:1]=C=CC#[C:2]O
bonds: broken C2–H3; formed C1–H3
barrier: 279 ± 1 kJ/mol
reaction energy: 9 ± 1 kJ/mol

reactant: O[CH:4]=[C:3]=C[C:2]#CC=[O:1]
product: O[CH:4]1[O:1]C=C=[C:2]2C=[C:3]21
bonds: formed O1–C4, C2–C3
barrier: 282 ± 1 kJ/mol
reaction energy: 261 ± 1 kJ/mol

reactant: CC(C)(C)C[C:1](O)=[O:2].[BrH:3]
product: CC(C)(C)C[C:1](O)([OH:2])[Br:3]
bonds: broken Br3–H4; formed C1–Br3, O2–H4
barrier: 83 ± 3 kJ/mol
reaction energy: 28 ± 3 kJ/mol

reactant: CC(C)(C)[CH2:1][C:2](=O)O.[BrH:3]
product: CC(C)(C)[CH3:1].O=[C:2](O)[Br:3]
bonds: broken C1–C2, Br3–H4; formed C1–H4, C2–Br3
barrier: 295 ± 3 kJ/mol
reaction energy: 32 ± 3 kJ/mol